Computed reactions, easiest found (gas phase, no zero-point energy; products apart; closed-shell steps only; from a machine-learned potential)

reaction, barrier, reaction energy (kJ/mol)
COC(=O)CC(N)C#N>>COC(=O)CC=N.[C-]#[NH+]  232 ± 3  +163 ± 3
COC(=O)CC(N)C#N>>C=C(O)OC.N#CC=N  245 ± 3  +202 ± 3
COC(=O)CC(N)C#N>>CO[C@@]1(O)C[C@@H](C#N)N1  265 ± 3  +114 ± 3
COC(=O)CC(N)C#N>>CO/C(O)=C\C(N)C#N  302 ± 3  +119 ± 3
COC(=O)CC(N)C#N>>COC1(O)CC(N)=C=N1  402 ± 3  +306 ± 3
CC(=O)C(C)(N)C#N>>C[C@@]1(O)N[C@@]1(C)C#N  249 ± 2  +71 ± 2
CC(=O)C(C)(N)C#N>>C=C(C#N)C(C)=O.N  281 ± 2  +59 ± 2
CC(=O)C(C)(N)C#N>>C=C(O)C(C)(N)C#N  299 ± 2  +36 ± 2
CC(=O)C(C)(N)C#N>>C=C=O.CC(N)=C=N  309 ± 2  +230 ± 2
CC(=O)C(C)(N)C#N>>C[C@@]1(O)C[C@]1(N)C#N  357 ± 9  +79 ± 2
CC(=O)OC(C)(N)C#N>>CC(=N)C#N.CC(=O)O  108 ± 3  +49 ± 3
CC(=O)OC(C)(N)C#N>>C=C=O.CC(N)(O)C#N  300 ± 3  +159 ± 3
CC(=O)OC(C)(N)C#N>>C=C1OC(=N)C(C)(N)O1  344 ± 3  +78 ± 3
COC(N)(C#N)CC(F)F>>CO.N#C/C(N)=C/C(F)F  251 ± 3  +66 ± 3
COC(N)(C#N)CC(F)F>>COC(N)(C#N)/C=C/F.F  287 ± 3  +95 ± 3
COC(N)(C#N)CC(F)F>>NC1(CC(F)F)[C]NCO1  341 ± 3  +114 ± 3
COC(N)(C#N)CC(F)F>>CO[C@@](N)(C#N)[C@H](F)CF  436 ± 3  +35 ± 3
C[Si](C)(C)CC(N)(S)C#N>>C[Si](C)(C)CC([NH3+])([S-])C#N  124 ± 3  +78 ± 3
C[Si](C)(C)CC(N)(S)C#N>>C[Si](C)(C)CC(=N)C#N.S  167 ± 3  +44 ± 3
C=CCC(N)(C#N)COC>>C=CC.COCC(=N)C#N  209 ± 3  +88 ± 3
C=CCC(N)(C#N)COC>>C=CC.CO/C=C(\N)C#N  248 ± 3  +72 ± 3
C=CCC(N)(C#N)COC>>COCC(N)(C#N)C1CC1  338 ± 9  +26 ± 3
C=CCC(N)(C#N)COC>>C=CCC(=N)C#N.COC  452 ± 3  +96 ± 3
CC(N)(Cl)C#N>>CC(=N)C#N.Cl  134 ± 2  +53 ± 2
CC(N)(Cl)C#N>>CC(N)=C=NCl  224 ± 2  +201 ± 2
CC(N)(Cl)C#N>>C=C(Cl)C#N.N  329 ± 2  +86 ± 2
C=C(C)C(N)(C#N)CCc1ccccc1>>CC1(C)NC1(C#N)CCc1ccccc1  332 ± 9  +23 ± 4
COC(C)(N)C#N>>CC(=N)C#N.CO  239 ± 2  +65 ± 2
COC(C)(N)C#N>>C=O.CC(N)=C=N  250 ± 2  +176 ± 2
COC(C)(N)C#N>>C=C(N)C#N.CO  266 ± 2  +73 ± 2
COC(C)(N)C#N>>C=C(C#N)OC.N  322 ± 2  +76 ± 2
CC#CC(N)(C#N)CO>>C=O.CC#CC(N)=C=N  216 ± 3  +188 ± 3
CC#CC(N)(C#N)CO>>CC#CC1(N)COC1=N  333 ± 3  +46 ± 3
CC#CC(N)(C#N)CO>>C=O.CC#CC(N)C#N  357 ± 3  +94 ± 3
CC(N)(C#N)c1cccs1>>C=C(C#N)c1cccs1.N  316 ± 3  +62 ± 3
CC(N)(C#N)c1cccs1>>C[C@@]1(C#N)N[C@]12C=CCS2  367 ± 3  +123 ± 3
CC(N)(C#N)c1cccs1>>CC(=N)C#N.c1ccsc1  397 ± 9  +84 ± 3
CC#CC(N)(C#N)COC(F)(F)F>>C=C=C1C(=N)C1(N)COC(F)(F)F  283 ± 4  +174 ± 4
CC#CC(N)(C#N)COC(F)(F)F>>CC#C/C(C#N)=C\OC(F)(F)F.N  294 ± 4  +45 ± 4
CC#CC(N)(C#N)COC(F)(F)F>>C/C=C1/NC1(C#N)COC(F)(F)F  381 ± 4  +26 ± 4